Computed reactions, easiest found (electronic energies, gas phase; reactants and products apart; closed-shell steps only; ±3 kJ/mol)

product, barrier, reaction energy (kJ/mol)

Start: C=C(CC(C)(C)F)N(C)O
C/N=C(\CO)CC(C)(C)F	223	-141
C=C(C=C(C)C)N(C)O.F	244	68
C=C(C)CC(=C)N(C)O.F	249	80
C=C(C)F.C=C(C)N(C)O	274	108
CN1OC1(C)CC(C)(C)F	296	8

* * *

Start: O=C(O)CCF.c1cc[nH]c1
O=C(CCF)OC1CC=CN1	131	22
C1=CN=CC1.O=C(O)CCF	135	70
O=C(CCF)OC1C=CNC1	155	37
O[C@@]1(CCF)O[C@H]2C=C[C@@H]1N2	180	123
OC(O)(CCF)C1C=CN=C1	211	68
O.O=C(CCF)n1cccc1	232	14

* * *

Start: CC(=O)S[C@@]1(O)C[C@H]1CC=S
C[C@]1(O)SC=C[C@@H]2C[C@]2(O)S1	172	20
C[C@]1(O)O[C@@]2(C[C@H]2CC=S)S1	259	75
CC(=O)S.O=C1CC1CC=S	272	125
C=C(O)S[C@@]1(O)C[C@H]1CC=S	295	88
CC(=O)SC(=O)C(C)CC=S	310	-77
CC(=O)SC(=O)CCCC=S	313	-73
CC(=O)SC1=C(CC=S)C1.O	334	151

* * *

Start: C=C1CSC=C(C)O1
C=C1[CH-][S+]=CC(C)O1	226	130
C=C1CC(C)(C=S)O1	247	86
C=C=C.CC(=O)C=S	265	179
C=C1C[C@@H]2S[C@]2(C)O1	294	-5
C=C=CS/C=C(/C)O	362	97

* * *

Start: CO/C=C/CS.C[C@@]1(N)N[C@H]1F
COC[C@H](CS)N1[C@@H](F)[C@]1(C)N	278	-57
COC[C@@H](CS)N1[C@@H](F)[C@]1(C)N	292	-77

* * *

Start: C=C(C)SC1=CCC1(C)N
C=C/C(SC(=C)C)=C(\C)N	105	-62
CC1(C)NC2(C)CC=C2S1	278	-20
C=C(C)SC1=CCC1=C.N	314	77

* * *

Start: CN.O=C(O)Cc1ccco1
CNC(O)(O)Cc1ccco1	135	-6
CNC1CC=C(CC(=O)O)O1	228	-36
CNC1C=C(CC(=O)O)OC1	254	-10
CNC(=O)O.Cc1ccco1	274	-55

* * *

Start: C=P.O=C(O)CS
CPOC(=O)CS	51	-141
CPO/C(O)=C\S	117	-39
O=C(CS)OCP	120	-58
CPSCC(=O)O	123	-170
O=C(O)CSCP	155	-101
O=C(CS)CPO	156	-122
O/C(=C/S)OCP	166	54
C=POC(O)CS	194	-62